Easiest reactions found, calculated (gas phase, no zero-point energy; relative to separate molecules; products apart, ions in contact; closed-shell steps only; machine-learned potential)

reaction, barrier, reaction energy (kcal/mol)
C[Si]1(O)CCC[SiH2]1>>C[Si-]1CCC[SiH2][OH+]1,45.9 ± 0.5,36.1 ± 0.5
C[Si]1(O)CCC[SiH2]1>>C[Si](=O)CCC[SiH3],58.2 ± 0.5,28.1 ± 0.5
C[Si]1(O)CCC[SiH2]1>>CCC[SiH2][Si](C)=O,64.2 ± 0.5,28.0 ± 0.5
C[Si]1(O)CCC[SiH2]1>>C=[Si]1CCC[SiH2]1.O,73.0 ± 0.5,71.3 ± 0.5
C[Si]1(O)CCC[SiH2]1>>C=CC[SiH2][SiH](C)O,76.1 ± 0.5,20.9 ± 0.5
C[Si]1(O)CCC[SiH2]1>>C=[Si](O)[SiH2]CCC,83.2 ± 0.5,39.6 ± 0.5
C[SiH](Cl)C(=O)CN>>C/[Si](Cl)=[O+]/[CH-]CN,52.3 ± 0.5,30.1 ± 0.5
C[SiH](Cl)C(=O)CN>>C/[Si](Cl)=C(\O)CN,60.1 ± 0.5,29.5 ± 0.5
C[SiH](Cl)C(=O)CN>>C[Si]1(Cl)NCC1=O.[H][H],61.3 ± 0.5,12.4 ± 0.5
C[SiH](Cl)C(=O)CN>>C[SiH](Cl)/C(O)=C\N,67.7 ± 0.5,3.6 ± 0.5
C[SiH](Cl)C(=O)CN>>C[SiH](Cl)CN.[C-]#[O+],75.3 ± 0.5,-0.7 ± 0.5
C=CN1C[C@H]2C[C@H]([SiH3])[C@]1(C)C2>>C/C=N\CC1CC(C)=C([SiH3])C1,48.8 ± 0.8,4.6 ± 0.8
C=CN1C[C@H]2C[C@H]([SiH3])[C@]1(C)C2>>C=C1C[C@@H](C/N=C/C)C[C@@H]1[SiH3],51.3 ± 0.8,5.8 ± 0.8
C=CN1C[C@H]2C[C@H]([SiH3])[C@]1(C)C2>>C/C=N\C[C@@H]1C=C(C)[C@@H]([SiH3])C1,64.3 ± 0.8,6.8 ± 0.8
CC1NO1.NN1C/C1=C\P>>CC(N)[O-].N[N+]1=C(C=P)C1,37.9 ± 2.1,-2.8 ± 2.1
N=C1CO/C1=C\N>>N=C1COC1[C]N,61.2 ± 0.5,31.6 ± 0.5
N=C1CO/C1=C\N>>N=CC1=C(N)CO1,81.5 ± 0.5,7.4 ± 0.5
N=C1CO/C1=C\N>>CO/C(C#N)=C\N,84.5 ± 0.5,-17.6 ± 0.5
N=C1CO/C1=C\N>>[NH-]C1=COC1C=[NH2+],92.4 ± 0.7,49.2 ± 2.1
OB1OOC1(F)Cl>>O[B-]1(Cl)O[O+]=C1F,19.1 ± 0.5,6.1 ± 0.5
OB1OOC1(F)Cl>>O=BO.O=C(F)Cl,22.4 ± 2.2,-69.6 ± 0.5
CCON(S)C(F)=C=O>>CC=O.O=C/C(F)=N\S,21.3 ± 0.7,-48.7 ± 0.6
CCON(S)C(F)=C=O>>CCO/N=C(\F)C(=O)S,21.5 ± 0.6,-47.0 ± 0.6
CCON(S)C(F)=C=O>>CCOC(=O)/C(F)=N/S,23.2 ± 0.6,-79.2 ± 0.6
C[C@]1(CF)S[C@@H]1N>>CC([S-])(C=[NH2+])CF,24.9 ± 0.5,17.4 ± 0.5
C[C@]1(CF)S[C@@H]1N>>CC(S)(C=N)CF,29.2 ± 0.5,2.6 ± 0.5
C[C@H](O)[Si@@H](C)C#N>>CC[Si](C)(O)C#N,54.0 ± 0.5,-48.3 ± 0.5
C[C@H](O)[Si@@H](C)C#N>>CC([OH2+])[Si](C)=C=[N-],64.3 ± 0.5,64.0 ± 0.5
C[C@H](O)[Si@@H](C)C#N>>C=C[SiH](C)C#N.O,66.5 ± 0.5,9.7 ± 0.5
C[C@H](O)[Si@@H](C)C#N>>C[C@@H]1OC(=N)[Si@@H]1C,76.3 ± 0.5,22.4 ± 0.5
C[C@H](O)[Si@@H](C)C#N>>C=CO.C[SiH]=C=N,82.6 ± 0.5,76.3 ± 0.5
C[C@H](O)[Si@@H](C)C#N>>CC(=O)[SiH](C)C#N.[H][H],90.8 ± 0.5,24.7 ± 0.5
C=C/C(OCC)=C(\CN)SC>>C/C=C(OCC)\C(=C\N)SC,35.1 ± 0.8,-8.5 ± 0.8
C=C/C(OCC)=C(\CN)SC>>CCOC1=CC[C@H](N)[C@@H]1SC,70.2 ± 0.8,-18.4 ± 0.8
C=C/C(OCC)=C(\CN)SC>>C=[S+][C-](CN)/C(=C/C)OCC,82.0 ± 0.8,28.9 ± 0.8
CCCC1=CCOC1>>C=CC(C=O)CCC,65.3 ± 0.3,0.6 ± 0.3
CCCC1=CCOC1>>C=C(CC=O)CCC,67.4 ± 2.0,-1.7 ± 0.3
CSC(=S)CCl.O=c1son(Cl)c1=S>>C[S+](Cl)[C-](CCl)SSc1nosc1=O,4.8 ± 1.1,-35.6 ± 1.0